Isomers, calculated energies in kcal/mol (gas phase, no zero-point energy; best shapes found)

C[C@@H]1S[C@H](NS)S[C@]1(C)CO < C[C@H](S)[C@@]1(C)CO[C@@H](NS)S1 < C[C@H](S)[C@@](C)(CO)S/C=N/S < C[C@H](S)[C@](C)(S)CO/C=N/S
0.0, 4.1 ± 0.8, 12.6 ± 0.8, 12.7 ± 0.8

CC1=CC(=O)CCC1 < CC1=C=C(O)CCC1 < C=CCC(O)=C=CC
0.0, 51.0 ± 0.3, 52.8 ± 0.3